Isomers by computed energy, kJ/mol (gas phase, no zero-point energy; best shapes found; from a machine-learned potential, ±2 kJ/mol)

isomer,energy
CN(C)CC(O)O,0
CNCC(O)OC,19
C[NH+](C)C[C-](O)O,293